Lowest calculated barriers found (electronic energies, gas phase; products apart, ions in contact; ±0.03 eV)

Start: CC(=C=C(O)CS)CO

| product | barrier (eV) | reaction energy (eV) |
|---|---|---|
| C/C(=C\C(=O)CS)CO | 2.03 | -1.01 |
| C/C(=C/C(=O)CS)CO | 2.06 | -1.08 |
| CC1(CO)C=C(O)CS1 | 2.55 | -1.45 |
| CC(CO)C1=C(O)CS1 | 2.77 | -0.79 |
| C=O.CC=C=C(O)CS | 3.91 | 0.93 |
| CC(=C=C=O)CO.CS | 3.96 | 0.66 |

Start: CCC(C)(OC)N(C)C

| product | barrier (eV) | reaction energy (eV) |
|---|---|---|
| C=C(CC)N(C)C.CO | 2.16 | 0.69 |
| C=C(CC)OC.CNC | 2.98 | 0.78 |
| C=C(OC)N(C)C.CC | 4.83 | 0.74 |

Start: COC([O-])(O)OCc1ccco1

| product | barrier (eV) | reaction energy (eV) |
|---|---|---|
| COC(=O)OC/C(O)=C\C=C/[O-] | 2.37 | -0.09 |

Start: N[C@]1(N[C@@H](Br)CS)CN1

| product | barrier (eV) | reaction energy (eV) |
|---|---|---|
| N=C(CN)NC(Br)CS | 1.48 | -0.99 |
| NC/C(N)=N/C(Br)CS | 1.53 | -1.09 |
| [CH2-]/[NH+]=C(/N)NC(Br)CS | 2.06 | 1.02 |
| [Br-].[NH3+]C1(/N=C\CS)CN1 | 2.15 | 0.54 |
| C=C(Br)NC1(N)CN1.S | 3.57 | 0.96 |